Calculated reactions, lowest barriers found (gas phase, electronic energies; products apart; closed-shell steps only; machine-learned potential)

reactant: COC(C)C(C)(C)SC
product: C=CC(C)(C)SC.CO
barrier: 274 ± 3 kJ/mol
reaction energy: 68 ± 3 kJ/mol

reactant: COC(C)C(C)(C)SC
product: C.C=C(SC)C(C)OC
barrier: 370 ± 9 kJ/mol
reaction energy: 91 ± 3 kJ/mol

* * *

reactant: C[C@@H]1N2CCC[C@@]12F
product: CC(F)C1=NCCC1
barrier: 245 ± 2 kJ/mol
reaction energy: -69 ± 2 kJ/mol

reactant: C[C@@H]1N2CCC[C@@]12F
product: C=CC1(F)CCCN1
barrier: 255 ± 2 kJ/mol
reaction energy: -47 ± 2 kJ/mol

reactant: C[C@@H]1N2CCC[C@@]12F
product: CC1C2=CCCN21.F
barrier: 324 ± 2 kJ/mol
reaction energy: 194 ± 2 kJ/mol

* * *

reactant: C[C@@H]1OC[C@H]1P(C)Br
product: C/C=C/P(C)Br.C=O
barrier: 274 ± 2 kJ/mol
reaction energy: 44 ± 2 kJ/mol

reactant: C[C@@H]1OC[C@H]1P(C)Br
product: C/C=C(/CO)P(C)Br
barrier: 339 ± 2 kJ/mol
reaction energy: -32 ± 2 kJ/mol

* * *

reactant: C[C@@]12C[C@]1(F)CNN2
product: CC(=N)CC1(F)CN1
barrier: 240 ± 9 kJ/mol
reaction energy: -84 ± 2 kJ/mol

reactant: C[C@@]12C[C@]1(F)CNN2
product: C=C1NNCC1(C)F
barrier: 267 ± 2 kJ/mol
reaction energy: -69 ± 2 kJ/mol

reactant: C[C@@]12C[C@]1(F)CNN2
product: CC12CC1=CNN2.F
barrier: 356 ± 3 kJ/mol
reaction energy: 186 ± 2 kJ/mol

reactant: C[C@@]12C[C@]1(F)CNN2
product: CC12C=C1CNN2.F
barrier: 356 ± 2 kJ/mol
reaction energy: 199 ± 2 kJ/mol

reactant: C[C@@]12C[C@]1(F)CNN2
product: CC1=NNCC(F)C1
barrier: 365 ± 2 kJ/mol
reaction energy: -122 ± 2 kJ/mol

reactant: C[C@@]12C[C@]1(F)CNN2
product: C=NN[C@]1(C)C[C@H]1F
barrier: 409 ± 9 kJ/mol
reaction energy: 30 ± 2 kJ/mol